Loss of carbon monoxide, calculated (gas phase, no zero-point energy; products apart; closed-shell steps only; from a machine-learned potential)

(barrier, reaction energy; kcal/mol)
O=CC1COCOC1=O>>OC1=CCOCO1.[C-]#[O+]  47.9 ± 0.4  16.3 ± 0.4
C#CC(Cl)(C=O)NPCN>>C=C=C(Cl)NPCN.[C-]#[O+]  49.2 ± 0.7  -2.4 ± 0.7
O=C1CC(=S)C=NC1=O>>O=C1CC(=S)C=N1.[C-]#[O+]  53.3 ± 0.6  -6.4 ± 0.6
C=C(C)C(C)(C)SC(=O)Br>>C=C(C)C(C)(C)SBr.[C-]#[O+]  63.8 ± 0.7  10.5 ± 0.7
CC1=CC(C=O)=NC1>>CC1=C[C]NC1.[C-]#[O+]  65.8 ± 0.6  38.3 ± 0.6
C=NCC(CC)(CS)OC=O>>C=NCC(O)(CC)CS.[C-]#[O+]  67.9 ± 0.8  9.0 ± 0.8
N=NCCOC=O>>N=NCCO.[C-]#[O+]  74.6 ± 0.5  10.6 ± 0.5
O=C1CC(=S)C=NC1=O>>N=CC(=S)C=C=O.[C-]#[O+]  77.4 ± 2.1  11.7 ± 0.6